Easiest reactions found, calculated (electronic energies, gas phase; products apart, ions in contact; closed-shell steps only)

Start: O=C1CC(C(F)F)N1
1. C=CC(F)F.N=C=O; barrier 57.0 ± 0.6 kcal/mol; energy change 11.9 ± 0.6 kcal/mol  (retro-[2+2] cycloaddition)
2. C=C=O.N=CC(F)F; barrier 57.3 ± 0.6 kcal/mol; energy change 37.4 ± 0.6 kcal/mol  (retro-[2+2] cycloaddition)
3. OC1=NC(C(F)F)C1; barrier 65.3 ± 0.6 kcal/mol; energy change 15.0 ± 0.6 kcal/mol  ([1,3] hydrogen shift)
4. F.O=C1C/C(=C\F)N1; barrier 77.3 ± 0.6 kcal/mol; energy change 24.1 ± 0.6 kcal/mol  (loss of hydrogen fluoride)
5. O=C1C[C@H](F)[C@@H](F)N1; barrier 81.4 ± 0.6 kcal/mol; energy change -17.9 ± 0.6 kcal/mol
6. OC1=CC(C(F)F)N1; barrier 88.7 ± 0.6 kcal/mol; energy change 30.5 ± 0.6 kcal/mol  ([1,3] hydrogen shift)
7. O=C1CCC(F)(F)N1; barrier 93.7 ± 0.6 kcal/mol; energy change -27.9 ± 0.6 kcal/mol
8. CC(N=C=O)C(F)F; barrier 100.6 ± 0.6 kcal/mol; energy change -8.5 ± 0.6 kcal/mol
Start: CN(C)[C@H]1C(=O)N[C@H]1c1cccs1
1. CN(C)C=C=O.N=Cc1cccs1; barrier 51.2 ± 0.9 kcal/mol; energy change 40.3 ± 0.9 kcal/mol  (retro-[2+2] cycloaddition)
Start: COCC/C([O-])=C/C(C)=O
1. COC/C=C(O)/C=C(\C)[O-]; barrier 54.2 ± 0.4 kcal/mol; energy change 25.0 ± 0.4 kcal/mol  ([1,3] hydrogen shift)
2. C=C([O-])CC(=O)CCOC; barrier 70.2 ± 0.4 kcal/mol; energy change 18.1 ± 0.4 kcal/mol  ([1,3] hydrogen shift)
3. CC(=O)C(C)C(=O)CC[O-]; barrier 71.4 ± 0.5 kcal/mol; energy change 8.5 ± 0.4 kcal/mol  ([1,5] shift of a group)
4. C=O.CC(=O)CC1([O-])CC1; barrier 81.2 ± 2.0 kcal/mol; energy change 40.0 ± 0.4 kcal/mol  (loss of formaldehyde)
Start: C[C@]1(C#N)CN[C@H](S)O1
1. CC1(C#N)CN=CO1.S; barrier 36.9 ± 0.6 kcal/mol; energy change 7.4 ± 0.6 kcal/mol  (loss of hydrogen sulfide)
2. CC(O)(C#N)CNC=S; barrier 37.1 ± 0.6 kcal/mol; energy change -7.0 ± 0.7 kcal/mol
3. C[C@]1(C#N)C[NH2+][C@H]([S-])O1; barrier 48.8 ± 0.6 kcal/mol; energy change 22.4 ± 0.6 kcal/mol  ([1,3] hydrogen shift)
4. CC(O)(C#N)C/N=C/S; barrier 52.2 ± 0.6 kcal/mol; energy change 2.0 ± 0.7 kcal/mol
5. CC(=C=N)CNC(=O)S; barrier 69.2 ± 0.6 kcal/mol; energy change 2.3 ± 0.6 kcal/mol
6. C=C(C#N)CNC(O)S; barrier 70.6 ± 0.7 kcal/mol; energy change 10.2 ± 0.6 kcal/mol
7. C=NC(S)OC(C)=C=N; barrier 77.0 ± 0.7 kcal/mol; energy change 47.5 ± 0.6 kcal/mol